Reactions found by calculation (gas phase, no zero-point energy; products apart; closed-shell steps only; machine-learned potential, ±1.5 kJ/mol)

reactant: C=C[C@@H]1C[C@@H:1]([CH3:2])[O:3]C1=[CH2:4]
product: C=CC(C[CH:1]=[CH2:2])C(=[O:3])[CH3:4]
bonds: broken C1–O3, C2–H5; formed C4–H5
barrier: 244 kJ/mol
reaction energy: 9 kJ/mol

reactant: C=C[C@@H]1C[C@@H:1]([CH3:2])[O:3]C1=C
product: C=CC(C[CH:1]=[CH2:2])C(=C)[OH:3]
bonds: broken C1–O3, C2–H4; formed O3–H4
barrier: 285 kJ/mol
reaction energy: 60 kJ/mol

reactant: C[C@@H]1C[C@@H:3]([CH:2]=[CH2:1])C(=[CH2:4])O1
product: CC1C[CH:3]=C([CH3:4])O1.[CH:1]#[CH:2]
bonds: broken C1–H5, C2–C3; formed C4–H5
barrier: 288 kJ/mol
reaction energy: 156 kJ/mol

reactant: C[C@@H]1C[C@@H:2](C=[CH2:1])[C:3](=[CH2:4])O1
product: CC(C/[CH:2]=C/[CH3:1])O[C:3]#[CH:4]
bonds: broken C2–C3, C4–H5; formed C1–H5
barrier: 315 kJ/mol
reaction energy: 174 kJ/mol

reactant: C=[CH:1][C@@H]1C[C@@H](C)O[C:2]1=[CH2:3]
product: C=[C:1]1[C@@H]2C[C@@H](C)O[C@@:2]21[CH3:3]
bonds: broken C1–H4; formed C1–C2, C3–H4
barrier: 328 kJ/mol
reaction energy: 82 kJ/mol

reactant: C=C1O[C@H](C)C[C@H:2]1C=[CH2:1]
product: C=C1OC(C)C/[C:2]1=C\[CH3:1]
bonds: broken C2–H3; formed C1–H3
barrier: 346 kJ/mol
reaction energy: -18 kJ/mol